Calculated reactions (gas phase, electronic energies; closed-shell steps only; machine-learned potential)

C/C=C(\CO)CCC
- C=CC(=C)CCC.O: Ea = 66.6 ± 0.4 kcal/mol

* * *

O=C(S)COCS
- OC(=S)COCS: Ea = 32.3 ± 0.5 kcal/mol
- OC1(S)COCS1: Ea = 39.8 ± 0.5 kcal/mol
- C=S.O=C(S)CO: Ea = 45.1 ± 0.5 kcal/mol
- C=C(O)S.O=CS: Ea = 65.8 ± 0.6 kcal/mol
- COCS.O=C=S: Ea = 80.5 ± 0.5 kcal/mol

* * *

CC(C)(Cl)C1=CC1F
- C=C(C)C1=CC1F.Cl: Ea = 51.5 ± 0.6 kcal/mol
- CC1(C)[C@@H]2[C@H](F)[C@]21Cl: Ea = 55.3 ± 0.6 kcal/mol
- C[C@@H](CCl)C1=C[C@H]1F: Ea = 76.9 ± 0.6 kcal/mol

* * *

CC[B-]1(C(C)(O)Cl)[NH2+]O1
- CC[B-]1(C(C)=O)[NH2+]O1.Cl: Ea = 21.6 ± 0.6 kcal/mol
- CC[B-]1([NH2+]O)OC1(C)Cl: Ea = 36.1 ± 0.6 kcal/mol
- CCC(C)(Cl)[B-]1([OH2+])NO1: Ea = 57.1 ± 0.6 kcal/mol
- CC.CC(O)(Cl)B1NO1: Ea = 59.5 ± 0.6 kcal/mol

* * *

CCSC(C)N/C(C)=C\O
- C=CSCC.CC(=N)CO: Ea = 53.3 ± 0.7 kcal/mol
- C/C=N/C(C)=C\O.CCS: Ea = 67.7 ± 0.7 kcal/mol

* * *

C=CCCCO[N+](=O)[O-]
- C1CON2OCC(C1)O2: Ea = 34.8 ± 0.6 kcal/mol
- C=CCCC=O.O=NO: Ea = 45.9 ± 0.7 kcal/mol

* * *

CCNPC(C)C
- CC(C)=P.CCN: Ea = 65.1 ± 0.5 kcal/mol
- C.C=NPC(C)C: Ea = 88.2 ± 2.1 kcal/mol
- C.C/C=P/NCC: Ea = 90.0 ± 2.1 kcal/mol

* * *

C=NC1=C(F)C1
- C=N[C]C(=C)F: Ea = 16.2 ± 0.4 kcal/mol
- C/N=C1C=C\1F: Ea = 56.1 ± 0.4 kcal/mol
- C=C(F)C1=NC1: Ea = 62.6 ± 0.4 kcal/mol

* * *

COC1(O)CC(=S)C1(N)N
- C=C(S)C(N)(N)C(=O)OC: Ea = 27.9 ± 0.7 kcal/mol
- C=C([S-])C(N)([NH3+])C(=O)OC: Ea = 27.9 ± 0.7 kcal/mol
- COC1(O)CC(=S)C1=N.N: Ea = 50.9 ± 0.7 kcal/mol
- CO.NC1(N)C(=O)CC1=S: Ea = 51.9 ± 0.7 kcal/mol
- COC1=CC(=S)C1(N)N.O: Ea = 57.1 ± 0.7 kcal/mol

* * *

ClC1BNN=C=C1
- B=N.N#C/C=C\Cl: Ea = 15.4 ± 0.6 kcal/mol
- ClC1=[BH-]N[N+]#CC1: Ea = 45.1 ± 0.5 kcal/mol

* * *

CC(CO)O[N+](=O)[O-]
- C=CCO.O=[N+]([O-])O: Ea = 45.4 ± 0.6 kcal/mol
- CC(=O)CO.O=NO: Ea = 45.9 ± 0.6 kcal/mol
- C/C=C\O.O=[N+]([O-])O: Ea = 47.8 ± 0.6 kcal/mol

* * *

C[C@@H]1C(F)=NO[C@@H]1S
- CC(C=S)/C(F)=N\O: Ea = 37.0 ± 0.6 kcal/mol
- CC(C=S)/C(F)=[NH+]\[O-]: Ea = 56.0 ± 0.6 kcal/mol